Loss of hydrogen fluoride: 6 computed examples (gas phase, no zero-point energy; products apart; closed-shell steps only; machine-learned potential, ±0.7 kcal/mol)

(barrier, reaction energy; kcal/mol)
C=C=CCC(F)F → C=C=C/C=C/F.F: 68.3, 19.3
CCCC(C)(F)N(C)C=O → CC/C=C(/C)N(C)C=O.F: 51.8, 15.0
FC(F)CC=C=COC(F)(F)F → F.F/C=C/C=C=COC(F)(F)F: 68.0, 18.7
NC[C@@H]1OCC[C@]1(F)Br → F.NCC1=C(Br)CCO1: 65.3, 10.3
C=CC=C=CCC(F)F → C=CC=C=C/C=C/F.F: 68.2, 19.2
FCC=C=CCC(F)(F)F → C=C=C=CCC(F)(F)F.F: 72.5, 18.9